Isomers by computed energy, kcal/mol (gas phase, electronic energies; best shapes found; ±0.4 kcal/mol)

OCC1=CCC(O)CCC1 < CC1C/C(=C\CCO)CO1 < C=CC/C(=C\CCO)CO < C=CC[C@@H](CO)[C@H]1CCO1
0.0, 7.1, 22.0, 31.0